Easiest reactions found, calculated (electronic energies, gas phase; reactants and products apart; closed-shell steps only; machine-learned potential)

Reactions of C[SiH]1C=CCC1
- C[Si@]12CC[C@H]1C2: Ea = 72.5 ± 2.0 kcal/mol, energy change 30.1 ± 0.4 kcal/mol
- C.C1=CC[SiH]=C1: Ea = 79.9 ± 0.4 kcal/mol, energy change 48.4 ± 0.4 kcal/mol
- C1C[C@H]2C[Si@H]2C1: Ea = 84.7 ± 0.4 kcal/mol, energy change 23.4 ± 0.4 kcal/mol
- C=[SiH]/C=C\CC: Ea = 89.6 ± 0.4 kcal/mol, energy change 44.0 ± 0.4 kcal/mol
- C#CCC[SiH2]C: Ea = 99.2 ± 0.4 kcal/mol, energy change 37.6 ± 0.4 kcal/mol
- C[Si]1=CCCC1: Ea = 101.0 ± 2.0 kcal/mol, energy change 25.8 ± 0.4 kcal/mol
- C#C[SiH](C)CC: Ea = 102.9 ± 2.0 kcal/mol, energy change 21.9 ± 0.4 kcal/mol
Reactions of CP1[C@@H](Cl)[C@H]1N.CSN(C)S
- CSN(C)P(C)[C@H](N)[C@@H](S)Cl: Ea = 50.0 ± 0.8 kcal/mol, energy change -42.2 ± 0.8 kcal/mol
- CSN(C)[C@@H](Cl)[C@@H](N)P(C)S: Ea = 59.5 ± 2.1 kcal/mol, energy change -49.1 ± 0.8 kcal/mol